[1,4] shift of a group: 4 computed examples (gas phase, electronic energies; closed-shell steps only)

(reaction energy, barrier; kcal/mol)
C=C/C(=C/OC(N)=S)SC → CC/C=C([S-])/C=[O+]/C(N)=S: 27.2 ± 2.1, 70.3 ± 2.1
O=C=C=NCF → C=[N+]=C=C([O-])F: -7.5 ± 0.4, 34.6 ± 0.5
C=C(N)/C(C#CP)=C1/CN1 → C=C(N)C1=C(C#[PH2])CC1=N: 16.6 ± 0.7, 46.7 ± 0.7
C=CN(C)PC → CC/C=[N+](/C)[PH-]: 18.5 ± 0.4, 69.0 ± 0.5